Calculated reaction energies (gas phase, no zero-point energy; products in contact; from a machine-learned potential, ±0.6 kcal/mol)

CP[C@@]1(C)C[C@]1(N)Br
- CPC1(C)CC1=[NH2+].[Br-]: energy change +15.9 kcal/mol
- CP[C@]1(N)C[C@@]1(C)Br: energy change +2.7 kcal/mol